Calculated reactions, lowest barriers found (gas phase, electronic energies; products apart; from a machine-learned potential)

product, barrier, reaction energy (kcal/mol)

# COC1(ON)CN1C
COC(=O)CN(C)N	37.4 ± 2.1	-53.5 ± 0.6
CN1C=C1ON.CO	82.9 ± 0.6	+64.9 ± 0.6
CN1[C]C1.CO.N=O	103.5 ± 0.6	+82.9 ± 0.6